Calculated reactions, lowest barriers found (gas phase, electronic energies; relative to separate molecules; products apart, ions in contact; closed-shell steps only; machine-learned potential)

reaction, barrier, reaction energy (kcal/mol)
C#C[C@H]1[C@H]2C=NS[C@@H](Cl)[C@@H]12 >> C#CC(/C=C\Cl)/C=C\N=S  53.2 ± 2.1  +27.8 ± 2.1
C#C[C@H]1[C@H]2C=NS[C@@H](Cl)[C@@H]12 >> C#CC1C=CNSC(Cl)=C1  73.3 ± 0.7  +3.5 ± 0.7
CCC1C=C1O.O=NC#CO >> CCC1CC1=O.O=C=C=NO  -9.0 ± 0.8  -53.6 ± 0.8
CCC1C=C1O.O=NC#CO >> CC[C@H]1[C@@H](O)[C@@H]1C(=C=O)N=O  4.7 ± 0.9  -93.9 ± 0.8
C#C/C(CC)=C(/C)O >> C=C=C(CC)C(C)=O  38.1 ± 0.3  -9.5 ± 0.3
C#C/C(CC)=C(/C)O >> C#CC1(C(C)O)CC1  87.1 ± 2.0  +15.6 ± 0.3
NCOC1=NOCN1 >> C=N.O=C1NCON1  22.9 ± 0.6  +9.8 ± 0.6
NCOC1=NOCN1 >> NCN1OCNC1=O  36.0 ± 0.6  -16.4 ± 0.6
NCOC1=NOCN1 >> C=N.OC1=NOCN1  40.3 ± 0.6  +21.3 ± 0.6
NCOC1=NOCN1 >> C=N/C(=N\O)OCN  64.6 ± 0.6  +11.5 ± 0.6
NCOC1=NOCN1 >> NCOc1ncon1.[H][H]  89.0 ± 0.7  +6.4 ± 0.6
NCOC1=NOCN1 >> C/N=C(\N=O)OCN  94.2 ± 0.6  +27.1 ± 2.1
C[C@H]1CC[C@]2(C)N1C[BH2-][O+]2C >> C=C1CCC(C)[NH+]1C[BH2-]OC  63.5 ± 0.8  +9.6 ± 0.8
C[C@H]1CC[C@]2(C)N1C[BH2-][O+]2C >> C.C[C@H]1CC[C@@]2(C)OBCN12  66.8 ± 0.8  -37.9 ± 0.8
C[C@H]1CC[C@]2(C)N1C[BH2-][O+]2C >> C=CC1(C)N(CC)C[BH2-][O+]1C  94.4 ± 2.4  +24.3 ± 0.8
CC[C@H](Cl)[C@H](N)OC >> CC[C@H]1[NH2+][C@@H]1OC.[Cl-]  47.8 ± 0.6  +46.7 ± 0.6
CC[C@H](Cl)[C@H](N)OC >> CCC(Cl)C=N.CO  57.5 ± 0.6  +16.9 ± 0.6
CC[C@H](Cl)[C@H](N)OC >> C/C=C/C(N)OC.Cl  58.5 ± 0.6  +18.5 ± 0.6
CC[C@H](Cl)[C@H](N)OC >> CC/C=C(\N)OC.Cl  59.8 ± 0.6  +14.4 ± 0.6
CC[C@H](Cl)[C@H](N)OC >> CC/C(Cl)=C\N.CO  64.2 ± 0.6  +18.8 ± 0.6
CC[C@H](Cl)[C@H](N)OC >> CC[C-](Cl)C([NH3+])OC  74.4 ± 0.6  +73.7 ± 0.6
C=CC(C)(N)CS >> C/C=C(/C)N.C=S  41.1 ± 0.5  +22.9 ± 0.5
C=CC(C)(N)CS >> C[C@H]1SC[C@@]1(C)N  53.6 ± 2.1  -5.0 ± 0.5
C=CC(C)(N)CS >> C.C=CC(=N)CS  67.0 ± 0.5  +14.3 ± 0.5
C=CC(C)(N)CS >> C=C/C(C)=C/S.N  68.4 ± 0.5  +11.3 ± 0.5
C=CC(C)(N)CS >> C=[C-]C(C)([NH3+])CS  69.4 ± 0.5  +67.5 ± 0.5
C=CC(C)(N)CS >> C=CC(=N)CC.S  77.2 ± 0.5  +12.8 ± 0.5
C=CC(C)(N)CS >> C=CC(=C)CS.N  77.8 ± 0.5  +15.4 ± 0.5
C=CC(C)(N)CS >> C[C@H]1N[C@]1(C)CS  79.0 ± 0.5  +8.4 ± 0.5
C=CC(C)(N)CS >> C=CC(C)=N.CS  95.8 ± 0.5  +16.0 ± 0.5
C/C=C/C(=O)C(Br)OC >> C/C=C/C(O)=C\Br.C=O  64.4 ± 0.7  +23.2 ± 0.6
C/C=C/C(=O)C(Br)OC >> CC/C=C1\OCOC1Br  73.2 ± 2.1  -1.7 ± 0.6
C/C=C/C(=O)C(Br)OC >> CC=C=C(O)C(Br)OC  78.0 ± 0.6  +30.6 ± 0.6
C/C=C/C(=O)C(Br)OC >> C[C@H](Br)[C@H](C)C(=O)C=O  80.8 ± 0.6  -14.3 ± 0.6
C[C@]1(N)C[C@@H]2C[C@@H]21 >> CC(=N)[C@H]1C[C@H]1C  84.6 ± 0.5  -14.6 ± 0.5
C[C@]1(N)C[C@@H]2C[C@@H]21 >> C.N=C1C[C@@H]2C[C@H]12  87.5 ± 2.1  +13.7 ± 0.5
C=C=NC[SiH3].NC(O)CO >> C=C=NC[SiH2]OCC(N)O.[H][H]  36.8 ± 0.7  -18.1 ± 0.7
C=C=NC[SiH3].NC(O)CO >> NC(O)COC/C=N\C[SiH3]  67.8 ± 0.7  -15.7 ± 0.7
C=C=NC[SiH3].NC(O)CO >> NC(O)CC/C(O)=N\C[SiH3]  73.7 ± 2.1  -42.9 ± 0.7
C=C=NC[SiH3].NC(O)CO >> CNC(O)CO.[C-]#[N+]C[SiH3]  74.7 ± 0.7  +0.3 ± 0.7
CCCOCC(=O)C(=O)O >> CCCOCC1(O)OC1=O  37.2 ± 0.4  +25.1 ± 0.4
CCCOCC(=O)C(=O)O >> C=C(O)C(=O)O.CCC=O  53.2 ± 0.4  +3.3 ± 0.4
CCCOCC(=O)C(=O)O >> CCCOCC(=O)O.[C-]#[O+]  56.1 ± 0.4  -1.6 ± 0.4
CCCOCC(=O)C(=O)O >> CCCOCC=O.O=C=O  79.3 ± 0.4  -6.6 ± 0.4
CCCOCC(=O)C(=O)O >> CCCOC=C=O.O=CO  80.5 ± 0.4  +34.7 ± 0.4
CCCOCC(=O)C(=O)O >> C[C@H]1COC[C@]1(O)C(=O)O  82.0 ± 0.5  -13.4 ± 0.4
CC(S)NO.FC1=CC=NC1 >> C[C@H](S)NO[C@H]1C=C(F)CN1  38.1 ± 0.9  -8.7 ± 0.8
CC(S)NO.FC1=CC=NC1 >> C[C@H](NO)SN1C=C[C@@H](F)C1  46.6 ± 2.1  -6.8 ± 0.8
CC(S)NO.FC1=CC=NC1 >> C[C@H](S)NO[C@]1(F)CC=NC1  50.7 ± 0.8  -22.8 ± 0.8
CC(S)NO.FC1=CC=NC1 >> C[C@H](NO)S[C@@]1(F)CC=NC1  52.9 ± 0.8  -20.6 ± 0.8